Calculated reaction energies (gas phase, no zero-point energy; closed-shell steps only; from a machine-learned potential, ±1 kcal/mol)

C[Si](C)(C)C(=O)/C=C/C(O)S(C)(=O)=O
→ C[Si](C)(C)C(=O)/C=C/C(O)=S(C)(=O)O: ΔE +46 kcal/mol
→ C[Si](C)(C)C(=O)CC(C=O)S(C)(=O)=O: ΔE -7 kcal/mol